Easiest reactions found, calculated (gas phase, no zero-point energy; products apart; closed-shell steps only; machine-learned potential)

C/C=C(/CCF)CON

| product | barrier (kJ/mol) | reaction energy (kJ/mol) | kind |
|---|---|---|---|
| C=C/C(=C/C)CON.F | 261 ± 3 | 40 ± 3 | loss of hydrogen fluoride |

C=CC(C)(C)C(C)Br

| product | barrier (kJ/mol) | reaction energy (kJ/mol) | kind |
|---|---|---|---|
| Br.C=CC(C)(C)C=C | 217 ± 2 | 97 ± 2 | loss of hydrogen bromide |
| C=CBr.CC=C(C)C | 253 ± 2 | 109 ± 2 |  |
| C[C@@H]1C[C@@]1(C)[C@@H](C)Br | 352 ± 9 | 14 ± 2 |  |
| C[C@@H](Br)[C@H]1CC1(C)C | 357 ± 9 | 11 ± 2 |  |
| C=C=C(C)C.CCBr | 530 ± 3 | 140 ± 2 |  |